Lowest calculated barriers found (gas phase, no zero-point energy; reactants and products apart; from a machine-learned potential, ±0.02 eV)

Reactant: C=C=NC(C)C(=C)O
Product: C/C=C(\O)CCC#N
Barrier: 1.07 eV
Reaction energy: -1.31 eV

Reactant: C=C=NC(C)C(=C)O
Product: C/C=C(/O)CCC#N
Barrier: 1.14 eV
Reaction energy: -1.25 eV

Reactant: C=C=NC(C)C(=C)O
Product: C=CC(=C)O.CC#N
Barrier: 1.60 eV
Reaction energy: -0.37 eV

Reactant: C=C=NC(C)C(=C)O
Product: C#CN1[C@@H](C)[C@@]1(C)O
Barrier: 2.26 eV
Reaction energy: +1.08 eV

Reactant: C=C=NC(C)C(=C)O
Product: C=C1NC(C)C(=C)O1
Barrier: 2.29 eV
Reaction energy: -0.74 eV

Reactant: C=C=NC(C)C(=C)O
Product: C=C=NC(C)C(C)=O
Barrier: 2.65 eV
Reaction energy: -0.44 eV

Reactant: CC1=CN(C)C1S
Product: C/N=C/C(C)=C/S
Barrier: 1.00 eV
Reaction energy: -0.79 eV

Reactant: CC1=CN(C)C1S
Product: CN/C=C(/C)C=S
Barrier: 1.12 eV
Reaction energy: -1.16 eV

Reactant: CC1=CN(C)C1S
Product: C[C@@H]1C=[N+](C)[C@H]1[S-]
Barrier: 1.49 eV
Reaction energy: +0.44 eV

Reactant: CC1=CN(C)C1S
Product: CN1C[C@@]2(C)S[C@@H]12
Barrier: 2.79 eV
Reaction energy: -0.20 eV

Reactant: OC1NOC=CO1
Product: N=CO.O=CC=O
Barrier: 1.04 eV
Reaction energy: -1.16 eV

Reactant: OC1NOC=CO1
Product: O=CNO/C=C\O
Barrier: 1.43 eV
Reaction energy: -0.20 eV

Reactant: OC1NOC=CO1
Product: O=CCONC=O
Barrier: 1.50 eV
Reaction energy: -0.36 eV

Reactant: OC1NOC=CO1
Product: O=CCO/N=C/O
Barrier: 2.23 eV
Reaction energy: -0.13 eV

Reactant: CC(Cl)=C=C=O.O=COC1=CS1
Product: C/C(Cl)=C1/C(=O)C2[C-](OC=O)[S+]12
Barrier: 0.30 eV
Reaction energy: -1.11 eV